Easiest reactions found, calculated (electronic energies, gas phase; closed-shell steps only; from a machine-learned potential)

From ONc1ncccc1F
- O/N=c1/[nH]cccc1F: barrier 50.8 ± 0.6 kcal/mol; reaction energy 12.0 ± 0.6 kcal/mol  (hydrogen shift)
- N=C1N=CC=CC1(O)F: barrier 56.4 ± 2.1 kcal/mol; reaction energy -18.8 ± 0.6 kcal/mol  ([1,3] shift of a group)
- F[C@@H]1C=CC=N[C@]12NO2: barrier 90.5 ± 0.6 kcal/mol; reaction energy 37.4 ± 0.6 kcal/mol
- O/N=C1/N=CCC=C1F: barrier 92.8 ± 0.7 kcal/mol; reaction energy 21.4 ± 0.6 kcal/mol  ([1,5] hydrogen shift)